Computed reactions and their energies (gas phase, no zero-point energy; relative to separate molecules; machine-learned potential, ±0.6 kcal/mol)

reaction, reaction energy (kcal/mol)
C=C/C=C/OC.[SiH3][SiH2]Cl>>COC/C=C\C[SiH]([SiH3])Cl,-25.5
C=C/C=C/OC.[SiH3][SiH2]Cl>>C/C=C\[C@H](OC)[Si@H]([SiH3])Cl,-22.9
C=C/C=C/OC.[SiH3][SiH2]Cl>>C/C=C/C(OC)[SiH2][SiH2]Cl,-22.9
C=C(C)[SiH2]Cl.C=C/C=C\OC>>CO[C@H]1C=CCC[C@]1(C)[SiH2]Cl,-38.6
C=C(C)[SiH2]Cl.C=C/C=C\OC>>CO[C@H]1C=CCC[C@@]1(C)[SiH2]Cl,-40.4